Isomers by computed energy, eV (gas phase, electronic energies; best shapes found; machine-learned potential, ±0.02 eV)

isomer,energy
CN1C=C(F)C=CC1,0.00
C=NCC1C=C(F)C1,0.90
CN1C[C@@H]2C=C(F)[C@@H]21,1.47